Isomers by computed energy, kcal/mol (gas phase, no zero-point energy; best shapes found; from a machine-learned potential, ±0.6 kcal/mol)

N=C(F)C1CSC=N1  0
FC1=NC=NC1CS  7
FC1=N[C@@H]2N[C@H]1CS2  9
F/C=N/C1N=CCS1  13

CC(=O)C(C)(S)C(C)(C)O  0
CO[C@@]1(C)S[C@H]1C(C)(C)O  17
CO/C(C)=C(/S)C(C)(C)O  24

N#CCc1ccco1  0
C1=NCc2occc21  14
C=C1C=CC(C#N)O1  17
[C-]#[N+]Cc1ccco1  24
c1coc(C2=NC2)c1  38
C1=NC1c1ccco1  42

FC1=C/C(=C\N=C=S)C1  0
FC1=C/C(=C/N=C=S)C1  0
C/C(F)=C\C#CN=C=S  5
C=C(F)C=C=CN=C=S  7
FC12C=C1C=NC(=S)C2  31
CC1(F)C=C=C=NC1=S  57

Cc1cnc(C)[nH]1  0
CC1=NC(C)N=C1  15
CC1=NC(C)C=N1  15
C=C1C=NC(C)N1  24
C=C1N=CC(C)N1  26
C=C1NC=C(C)N1  27

CCBC1C[SiH2]1  0
C=CBCC[SiH3]  2
C=CB([SiH3])CC  5
CCB1[SiH2]C1C  17

CCC(=S)OCC1CS1  0
CCC(=S)O/C=C/CS  5
C/C=C(/S)O/C=C/CS  18

O=[N+]([O-])CCCl  0
O=NOCCCl  1
[O-]/[N+](O)=C\CCl  12
[O-]/[N+](O)=C/CCl  14

CC1=C[C@@H](Cl)C[C@@H](O)O1  0
CC(=O)CC(Cl)CC=O  1
CC(=O)CC(Cl)/C=C\O  6
C/C(O)=C/C(Cl)CC=O  9
CC(=O)CC(Cl)/C=C/O  9
C=C(O)CC(Cl)CC=O  13

COC(=O)C(Cl)CC=O  0
COC(=O)C(Cl)/C=C/O  9
COC(CC=O)C(=O)Cl  14
CO[C@@]1(O)OC=C[C@H]1Cl  18
COC1=C(Cl)CC(O)O1  23
CO/C(O)=C(\Cl)CC=O  25